Calculated reactions, lowest barriers found (gas phase, no zero-point energy; products apart, ions in contact; closed-shell steps only)

reaction, barrier, reaction energy (kJ/mol)
CCC(NC)/C(C)=C(\O)F>>CC/C=C(/C)C(=O)F.CN,74 ± 3,8 ± 3
CCC(NC)/C(C)=C(\O)F>>CCC(NC)C(C)=C=O.F,227 ± 3,71 ± 3
CCC(NC)/C(C)=C(\O)F>>C=N.CC/C=C(\C)C(O)F,265 ± 3,90 ± 3
CCC(NC)/C(C)=C(\O)F>>CC[C@@H](NC)[C@@H](C)C(=O)F,273 ± 3,-59 ± 3
C[C@H]([C@H](C)N)[C@@H](S)/C(O)=C\O>>C[C@H]([C@H](C)N)[C@@H](S)C(=O)CO,260 ± 3,-46 ± 3
C[C@H]([C@H](C)N)[C@@H](S)/C(O)=C\O>>C[C@H]1[C@@H](S)[C@](O)(CO)C[C@@H]1N,312 ± 9,-72 ± 3
C[C@H]([C@H](C)N)[C@@H](S)/C(O)=C\O>>C[C@H](N)[C@@H](C)C(S)=C=CO.O,347 ± 3,96 ± 3
C=C1CC(=O)N=NC1=O>>N#N.O=C=C1CC(=O)C1,143 ± 3,-134 ± 3
C=C1CC(=O)N=NC1=O>>O=C1CC2=C([O-])[N+](=N1)C2,190 ± 3,159 ± 3
C=C1CC(=O)N=NC1=O>>C=C1C=C([O-])[NH+]=NC1=O,269 ± 3,27 ± 10
C=C1CC(=O)N=NC1=O>>C=C1C=C(O)N=NC1=O,273 ± 3,-10 ± 3
CO[C@@H]1SCO[C@@H](S)O[C@@H]1C>>CO[C@H](SCOC=S)[C@@H](C)O,167 ± 3,14 ± 3
CO[C@@H]1SCO[C@@H](S)O[C@@H]1C>>CO/C=C(/C)OC(S)OCS,276 ± 3,75 ± 3
CO[C@@H]1SCO[C@@H](S)O[C@@H]1C>>C=[S+][C@@H](OC)[C@@H](C)OC=O.[SH-],279 ± 9,241 ± 9
CO[C@@H]1SCO[C@@H](S)O[C@@H]1C>>C=C[C@H](OC)SCO[C@H](O)S,299 ± 3,68 ± 3
CO[C@@H]1SCO[C@@H](S)O[C@@H]1C>>CO[C@H](SCOC=O)[C@@H](C)S,321 ± 3,-48 ± 3
CO[C@@H]1SCO[C@@H](S)O[C@@H]1C>>CO[C@@H](C)[C@H]1O[C@H](S)OCS1,381 ± 3,21 ± 3